Calculated reactions (gas phase, electronic energies; relative to separate molecules; closed-shell steps only; machine-learned potential)

reaction, barrier (kcal/mol)
C#CC(C)(C)CNO>>C=C=C(C)C.C=NO,44.6 ± 0.6
C#CC(C)(C)CNO>>C=C1ONCC1(C)C,60.4 ± 0.6
C#CC(C)(C)CNO>>C#CC(C)(C)C=N.O,62.4 ± 0.6
C#CC(C)(C)CNO>>C=C1CC1(C)CNO,103.2 ± 0.6
C=C(CF)CC(C)=O>>C=C1COC(C)(F)C1,59.9 ± 0.6
C=C(CF)CC(C)=O>>CC1(O)CC(=CF)C1,64.1 ± 0.6
C=C(CF)CC(C)=O>>C=C(C)CF.C=C=O,67.2 ± 2.1
C=C(CF)CC(C)=O>>C=C(O)CC(=C)CF,71.0 ± 0.6
C=C(CF)CC(C)=O>>CC1C=C(CF)CO1,73.3 ± 2.1
C=C(CF)CC(C)=O>>C=C1CC(CF)CO1,73.4 ± 2.1
C=C(CF)CC(C)=O>>CC1C/C(=C/F)CO1,80.2 ± 2.1
CCC(N)(S)S.SC1=CSCN1>>CC[C@](N)(S)S[C@]1(S)CSCN1,27.1 ± 0.8
CCC(N)(S)S.SC1=CSCN1>>CCC(S)(S)NC1(S)CSCN1,50.2 ± 0.9
CCC(N)(S)S.SC1=CSCN1>>CCC(S)(S)N[C@H]1SCN[C@@H]1S,64.3 ± 0.8
CCSN(C)[C@H](C)[C@@H](C)N>>C/C=C(\C)N.CCSNC,78.4 ± 0.7
CCSN(C)[C@H](C)[C@@H](C)N>>C=C.C[C@@H](N)[C@@H](C)N(C)S,83.3 ± 2.1
CCSN(C)[C@H](C)[C@@H](C)N>>CC(C)C=N.CCSNC,94.5 ± 0.7
CCSN(C)[C@H](C)[C@@H](C)N>>CC=N.CCSN(C)CC,105.2 ± 0.7
C=COCC#CF>>C=C=C(F)CC=O,23.7 ± 0.5
C=COCC#CF>>C=C=CF.C=C=O,47.7 ± 0.5
C=COCC#CF>>C=C=C(F)OC=C,57.8 ± 0.5
CCC(CO)/C(F)=C\Cl>>C=O.CC/C=C(\F)CCl,46.8 ± 0.6
CCC(CO)/C(F)=C\Cl>>C=O.CC/C=C(/F)CCl,47.4 ± 0.6
CCC(CO)/C(F)=C\Cl>>C=C.OC/C=C(\F)CCl,60.6 ± 0.6
CCC(CO)/C(F)=C\Cl>>C=C(CC)/C(F)=C\Cl.O,67.8 ± 0.6
CCC(CO)/C(F)=C\Cl>>CC[C@H]1CO[C@]1(F)CCl,69.2 ± 0.6
CCC(CO)/C(F)=C\Cl>>CCC(C#CCl)CO.F,79.8 ± 0.6
CCC(CO)/C(F)=C\Cl>>C=O.CCC/C(F)=C\Cl,94.4 ± 0.6
CC(C)C#CCF>>C=C=C=C(C)C.F,71.5 ± 0.5
CC(C)C#CCF>>C#CCF.C=CC,106.5 ± 0.5
CCC(C)N=C=C(C)Cl>>C=CCC.CC(Cl)C#N,37.9 ± 0.7
CCC(C)N=C=C(C)Cl>>C/C=C\C.CC(Cl)C#N,38.9 ± 0.7
CCC(C)N=C=C(C)Cl>>C/C=N/C=C(/C)Cl.C=C,50.7 ± 0.6
CCC(C)N=C=C(C)Cl>>C/C=N\C=C(/C)Cl.C=C,51.5 ± 0.6
CCC(C)N=C=C(C)Cl>>C=C=C=NC(C)CC.Cl,70.4 ± 0.7
C=C=C(CO)C(=O)F>>C=O.CC#CC(=O)F,47.1 ± 0.6
C=C=C(CO)C(=O)F>>C=C=C1COC1=O.F,48.8 ± 0.6
C=C=C(CO)C(=O)F>>C=C(O)C(=C)C(=O)F,51.8 ± 0.6
C=C=C(CO)C(=O)F>>C#C/C(CO)=C(\O)F,54.8 ± 0.7
C=C=C(CO)C(=O)F>>C=C=C=C(O)F.C=O,57.1 ± 0.6
C=C=C(CO)C(=O)F>>C#CC(=C)C(=O)F.O,58.5 ± 0.6
C=C=C(CO)C(=O)F>>C=C=C1COC1(O)F,61.9 ± 0.6
C=C=C(CO)C(=O)F>>CC1=C(C(=O)F)CO1,75.3 ± 0.6
C=C=C(CO)C(=O)F>>C=C=CC(=O)F.C=O,89.4 ± 0.6
CCCCC(O)N=N>>CCCC/C(O)=N\N,67.7 ± 0.6
CCCCC(O)N=N>>CCCC.N=NC=O,96.5 ± 0.6
C=COC(N)(SN)C(C)(C)C>>CC(C)(C)C(=N)SN.CC=O,27.8 ± 0.8
C=COC(N)(SN)C(C)(C)C>>C[C@H]1NS[C@](N)(C(C)(C)C)O1,56.9 ± 0.8
C=COC(N)(SN)C(C)(C)C>>C[C@H]1CC(C)(C)[C@](N)(SN)O1,88.0 ± 0.8
C[C@@H](F)C[C@@]1([C@H](C)F)C=CC1>>C=C/C=C(/C[C@@H](C)F)[C@H](C)F,38.4 ± 0.8
C[C@@H](F)C[C@@]1([C@H](C)F)C=CC1>>C/C=C/[C@@]1([C@H](C)F)C=CC1.F,59.7 ± 0.8
C[C@@H](F)C[C@@]1([C@H](C)F)C=CC1>>C=C(C)F.CC(F)C1=CCC1,62.3 ± 0.8